Calculated barriers (gas phase, electronic energies; relative to separate molecules; ±1 kcal/mol)

From C1=COCN1.CN(C)c1nnc(F)o1
→ CN(C)[C@@]12N=N[C@@](F)(O1)[C@@H]1OCN[C@@H]12: Ea = 21 kcal/mol  ([4+2] cycloaddition)